Lowest calculated barriers found (gas phase, electronic energies; reactants and products apart; from a machine-learned potential)

{
 "reactant": "C=C(OCO)C(C)([SiH3])CC",
 "reactions_kcal_mol": [
  {
   "product": "C=O.CCC(C)([SiH3])C(C)=O",
   "barrier": 31.5,
   "reaction_energy": 2.4,
   "error": 0.7,
   "type": "loss of formaldehyde"
  },
  {
   "product": "C=C=C(C)CC.OCO[SiH3]",
   "barrier": 48.8,
   "reaction_energy": 4.4,
   "error": 0.7
  },
  {
   "product": "C=C(O)C(C)([SiH3])CC.C=O",
   "barrier": 49.3,
   "reaction_energy": 14.2,
   "error": 0.7,
   "type": "loss of formaldehyde"
  },
  {
   "product": "C/C([SiH3])=C(\\C)OCO.C=C",
   "barrier": 59.1,
   "reaction_energy": 23.5,
   "error": 0.7,
   "type": "loss of ethylene"
  }
 ]
}

* * *

{
 "reactant": "CN1OCPC=C1N=O",
 "reactions_kcal_mol": [
  {
   "product": "C/N=C(/C=P)N=O.C=O",
   "barrier": 17.0,
   "reaction_energy": -1.6,
   "error": 2.1,
   "type": "retro-[4+2] cycloaddition"
  },
  {
   "product": "CN1[OH+]CP=C/C1=N/[O-]",
   "barrier": 52.9,
   "reaction_energy": 43.1,
   "error": 0.7,
   "type": "hydrogen shift"
  },
  {
   "product": "C=P/C=C(/N=O)N(C)O",
   "barrier": 57.8,
   "reaction_energy": 8.2,
   "error": 0.7
  }
 ]
}

* * *

{
 "reactant": "CC1=C(C)OC(C)(Cl)N1",
 "reactions_kcal_mol": [
  {
   "product": "Cc1nc(C)c(C)o1.Cl",
   "barrier": 5.0,
   "reaction_energy": -3.3,
   "error": 0.6,
   "type": "loss of hydrogen chloride"
  },
  {
   "product": "C/C(Cl)=[NH+]/C(C)=C(/C)[O-]",
   "barrier": 38.5,
   "reaction_energy": 23.2,
   "error": 0.7,
   "type": "ring opening"
  }
 ]
}

* * *

{
 "reactant": "CC1COC(NS)=C(P)C1",
 "reactions_kcal_mol": [
  {
   "product": "CC1COC(=N)C(=P)C1.S",
   "barrier": 39.3,
   "reaction_energy": 5.1,
   "error": 0.7,
   "type": "loss of hydrogen sulfide"
  },
  {
   "product": "C=C(P)C(=O)NS.C=CC",
   "barrier": 52.8,
   "reaction_energy": 20.4,
   "error": 0.7,
   "type": "retro-[4+2] cycloaddition"
  },
  {
   "product": "C[C@H]1CO/C(=N\\S)[C@@H](P)C1",
   "barrier": 55.7,
   "reaction_energy": -4.4,
   "error": 0.7,
   "type": "[1,3] hydrogen shift"
  },
  {
   "product": "CC(CO)CC(P)=C=NS",
   "barrier": 64.1,
   "reaction_energy": 24.4,
   "error": 0.7
  },
  {
   "product": "C[C@H]1CO[C@@H]2NS[PH2]=C2C1",
   "barrier": 70.4,
   "reaction_energy": 25.2,
   "error": 2.1
  }
 ]
}

* * *

{
 "reactant": "CC(C)(Cl)N=N.O=C1N/C1=C/O",
 "reactions_kcal_mol": [
  {
   "product": "CC(C)(Cl)NNC1(C=O)NC1=O",
   "barrier": 12.5,
   "reaction_energy": -39.5,
   "error": 0.8,
   "type": "addition"
  }
 ]
}

* * *

{
 "reactant": "CO[C@H](O)[C@@H]1CC1=N",
 "reactions_kcal_mol": [
  {
   "product": "COC=O.NC1=CC1",
   "barrier": 41.2,
   "reaction_energy": 15.2,
   "error": 0.6
  },
  {
   "product": "CO.N=C1CC1C=O",
   "barrier": 46.2,
   "reaction_energy": 13.8,
   "error": 0.6,
   "type": "loss of methanol"
  },
  {
   "product": "CC=C=N.COC=O",
   "barrier": 60.1,
   "reaction_energy": -11.4,
   "error": 0.6
  },
  {
   "product": "CO/C=C1\\CC1=N.O",
   "barrier": 70.5,
   "reaction_energy": 24.8,
   "error": 0.6,
   "type": "loss of water"
  },
  {
   "product": "CO[C@H](O)[C@H](C)C#N",
   "barrier": 75.8,
   "reaction_energy": -39.6,
   "error": 0.6
  }
 ]
}